Isomers, calculated energies in kcal/mol (electronic energies, gas phase; best shapes found; machine-learned potential, ±0.5 kcal/mol)

C/N=C/N=C(/C)CN < CC/C(C)=N\C=N\N < C=C(C)/N=C\N(C)N
0, 12, 24

C=C(C)C(=C)BF < BC(=C)/C(C)=C/F < BC(=C)/C(C)=C\F < BC(=C)C(=C)CF < B=C1CCC1(C)F < C=C1BC1(C)CF
0, 53, 55, 57, 75, 76